Lowest calculated barriers found (gas phase, electronic energies; products apart; ±3 kJ/mol)

reaction, barrier, reaction energy (kJ/mol)
NSBC(=C=O)C=C(S)S >> NSB/C(C=O)=C/C(=S)S  122  23
NSBC(=C=O)C=C(S)S >> NSBC1=CC(S)(S)C1=O  148  58
NSBC(=C=O)C=C(S)S >> NSBc1cc([SH2+])sc1[O-]  178  95
NSBC(=C=O)C=C(S)S >> NS/[BH-]=C(/C#[O+])C=C=S.S  193  100
NSBC(=C=O)C=C(S)S >> NSBc1cc(S)sc1O  219  -72
NSBC(=C=O)C=C(S)S >> NSBC1=C(O)C1C(=S)S  221  147